Easiest reactions found, calculated (gas phase, no zero-point energy; closed-shell steps only; ±0.02 eV)

From C=C(C)c1cnco1

| product | barrier (eV) | reaction energy (eV) | kind |
|---|---|---|---|
| CC1=C2OC=NC2C1 | 2.66 | 1.93 | ring closure (ring of 4) |
| [C-]#[N+]/C=C(\O)C(=C)C | 3.02 | 1.22 |  |
| C=C(C)c1c[nH+][c-]o1 | 3.23 | 1.29 | [1,2] hydrogen shift |
| CC1=C2C=NC(C1)O2 | 3.66 | 3.11 | ring closure (ring of 5) |
| C=C(C)C=C=NC=O | 3.72 | 1.24 |  |


From FC(F)c1cnco1

| product | barrier (eV) | reaction energy (eV) | kind |
|---|---|---|---|
| [C-]#[N+]/C=C(\O)C(F)F | 2.96 | 1.25 |  |
| F/C=C1\OC=NC1F | 3.04 | 0.87 | [1,3] shift of a group |
| F/C=C1\C=NC(F)O1 | 3.63 | 0.74 | [1,5] shift of a group |
| F/C=C1/C=NC(F)O1 | 3.71 | 0.70 | [1,5] shift of a group |
| O=CN=C=CC(F)F | 3.85 | 1.09 |  |
| O=C/N=C\C=C(F)F | 3.92 | 0.80 |  |
| FC(F)=C1C=NCO1 | 3.95 | 1.06 | [1,5] hydrogen shift |